Calculated barriers (gas phase, electronic energies; ±0.6 kcal/mol)

Reactions of CC1C=NC(Cl)=CC1
  CC1=CN=C(Cl)CC1   Ea = 41 kcal/mol
  CC1C=CC(Cl)=NC1   Ea = 42 kcal/mol
  C=C/C(Cl)=N\C=C/C   Ea = 49 kcal/mol
  C[C@H]1[C@@H]2CC(Cl)=N[C@H]12   Ea = 60 kcal/mol
  ClC1=N[C@H]2C[C@H]2CC1   Ea = 62 kcal/mol
  CC1CC=CN=C1Cl   Ea = 63 kcal/mol